Isomers, calculated energies in kJ/mol (electronic energies, gas phase; best shapes found; ±3 kJ/mol)

CC1=CC(C)(C)C=C(CN)O1 < CC(=O)CC(C)(C)C#CCN < C=C(C)OC(=C=C(C)C)CN
0, 92, 167